Calculated reaction energies (electronic energies, gas phase; reactants and products apart; closed-shell steps only; ±3 kJ/mol)

From CC(C)(C)F.S=CC(S)SS
  CC(C)(F)C[C@@H](S)[C@H](S)SS   reaction energy -89 kJ/mol

* * *

From CC(=O)CSC(CO)CO
  C/C(O)=C\SC(CO)CO   reaction energy 41 kJ/mol
  C=C(CO)SCC(C)=O.O   reaction energy 53 kJ/mol
  CC(=O)COCC(S)CO   reaction energy 46 kJ/mol
  C=C(O)CSC(CO)CO   reaction energy 58 kJ/mol
  CSC(CO)COC(C)=O   reaction energy -42 kJ/mol

* * *

From CC1CSC=N1.CCC[S+]1[BH2-]S1
  CCCSS[BH2-][S+]1C=NC(C)C1   reaction energy -40 kJ/mol
  CCC[S+](B[S-])S/C=N\C(C)C   reaction energy 6 kJ/mol

* * *

From CCN1CC1=O.CSC(N)C=O
  CCN1C[C@@]1(O)CS[C@H](N)C=O   reaction energy -85 kJ/mol
  CCC(=O)N(CC)SC(N)C=O   reaction energy -197 kJ/mol